Isomers, calculated energies in kcal/mol (gas phase, no zero-point energy; best shapes found; machine-learned potential, ±0.8 kcal/mol)

isomer,energy
[BH2-]1OC2CC[N+]1(C1CCO1)C2,0.0
C=[N+]([BH2-]C1CCO1)CCC=O,36.9
[BH2-](C1CCO1)[N+]12CCC(C1)O2,77.7